Loss of ethane: 10 computed examples (electronic energies, gas phase; products apart; closed-shell steps only; machine-learned potential)

(barrier, reaction energy; kcal/mol)
C/C=C1/CCCC1CC | C=CC1=CCCC1.CC | 77.8 ± 2.0 | 18.7 ± 0.4
CCC(O)C(Cl)(CC)CC | CC.CCC(Cl)(C=O)CC | 90.5 ± 0.7 | 15.7 ± 0.7
CCC(S)CNPC | CC.CPNCC=S | 79.1 ± 0.6 | 24.7 ± 0.6
C=C(C)C(=C=N)NCC | C=C(C)C(=N)C#N.CC | 71.7 ± 2.1 | -13.9 ± 0.7
CCCC(O)(CC)CS | CC.CCCC(=O)CS | 88.2 ± 0.6 | 10.8 ± 0.6
CCN[C@](C)(CC)[C@H](C)O | CC.CC/N=C(\C)C(C)O | 99.9 ± 0.7 | 11.7 ± 0.7
CCS/C=C(\C)CCO | C=C(C=S)CCO.CC | 67.6 ± 2.1 | 20.4 ± 0.6
CCCC#C/N=C(\O)CC | CC.CCCC#CN=C=O | 92.3 ± 0.7 | 12.4 ± 0.7
C=CC#CC(O)(CC)N=C | C=CC#CC(=O)N=C.CC | 89.1 ± 0.7 | 9.3 ± 0.7
CCC(O)(O)CSCBr | CC.O=C(O)CSCBr | 84.1 ± 0.6 | 1.1 ± 0.6